Reactions found by calculation (electronic energies, gas phase; products apart, ions in contact; closed-shell steps only; machine-learned potential)

c1csc([CH2:2]/[CH:1]=[N:3]/[OH2+:4])c1 → C1=CC(=[CH2:2])[S+]=C1.[CH:1]#[N:3].[OH2:4] (fragmentation): broken C1-C2, N3-O4; barrier 11 ± 3 kJ/mol   ΔE = -171 ± 3 kJ/mol

* * *

C[CH:1]1[CH:2]=C=C[NH:3][O:4]1 → C(C=[NH:3])#[CH:2].C[CH:1]=[O:4] (retro-[4+2] cycloaddition): broken C1-C2, N3-O4; barrier 31 ± 2 kJ/mol   ΔE = -165 ± 2 kJ/mol

* * *

CN[C@@]1(C)[Si@](C)(Br)O[NH:3][CH2:2][S:1]1 → CN[C@@](C)([Si@](C)(Br)O[N:3]=[CH2:2])[SH:1] (rearrangement): broken S1-C2, N3-H4; formed S1-H4; barrier 208 ± 3 kJ/mol   ΔE = 28 ± 3 kJ/mol

CN[C@]1(C)S[CH2:1][NH:2][O:3][Si@@]1(C)Br → CN[C@](C)(S[CH:1]=[NH:2])[Si@](C)(Br)[OH:3] (rearrangement): broken C1-H4, N2-O3, N2-H5; formed N2-H4, O3-H5; barrier 241 ± 3 kJ/mol   ΔE = -181 ± 3 kJ/mol

CN[C@]1(C)SC[NH:1][O:2][Si@:3]1(Br)[CH3:4] → CN[C@]1(C)SC[NH:1][Si@:3]1(Br)[O:2][CH3:4] (rearrangement): broken N1-O2, Si3-C4; formed N1-Si3, O2-C4; barrier 246 ± 9 kJ/mol   ΔE = -184 ± 3 kJ/mol

C[Si@@]1(Br)ONCS[C@:2]1([NH:1]C)[CH3:3] → C[NH2:1].C[Si]1(Br)ONCS[C:2]1=[CH2:3] (loss of methylamine): broken N1-C2, C3-H4; formed N1-H4; barrier 303 ± 3 kJ/mol   ΔE = 77 ± 3 kJ/mol